Calculated relative energies of isomers, kcal/mol (gas phase, electronic energies; best shapes found; from a machine-learned potential, ±0.6 kcal/mol)

| isomer | energy |
|---|---|
| O=C1CCCN(S)CC1 | 0 |
| C=CC1(O)CCCN1S | 7 |
| OC1=CCN(S)CCC1 | 9 |
| C=CC(=O)CCCNS | 11 |
| C=C=C(O)CCCNS | 38 |

| isomer | energy |
|---|---|
| CC(CCl)/C(C=S)=C/O | 0 |
| CC(CCl)/C(C=O)=C/S | 2 |
| C[C@H]1[C@H](Cl)[C@]1(C=S)CO | 21 |

| isomer | energy |
|---|---|
| CC(=O)C(O)CCl | 0 |
| COC(C)(Cl)C=O | 15 |
| C[C@]1(Cl)OC[C@H]1O | 18 |

| isomer | energy |
|---|---|
| C=C1OC(C)=NC1F | 0 |
| CC1N=CC=C(F)O1 | 4 |
| C=C1N=CCC(F)O1 | 8 |
| C=C(F)/C=N\C(C)=O | 8 |
| CC1=N[C@H]2C[C@@]2(F)O1 | 13 |
| C=C1N[C@H]2C[C@@]2(F)O1 | 30 |

| isomer | energy |
|---|---|
| CC(=O)[C@H]1C[C@@H](C=O)C[C@@H]1O | 0 |
| C[C@]12OC=CC[C@H]1[C@@H](O)CO2 | 9 |
| CO[C@@]1(C)OC=CC[C@H]1C=O | 19 |
| CC1(OCC=O)CCC=CO1 | 20 |
| C=C1OC[C@H](O)[C@@H]1CCC=O | 21 |
| C=C1OC=CC[C@H]1[C@@H](O)CO | 25 |
| C=C1OC[C@H](O)[C@@H]1C/C=C\O | 27 |

| isomer | energy |
|---|---|
| CC1=CNN=C(NP(C)N)S1 | 0 |
| CC1=CNN/C(=N/P(C)N)S1 | 13 |
| C/C(S)=C/NN=C=NP(C)N | 29 |